Computed reactions and their energies (electronic energies, gas phase; reactants and products apart)

# C[C@@H](O)[C@@H](CCN)N=O

| product | reaction energy (kcal/mol) | kind |
|---|---|---|
| CC=O.NCC/C=N\O | -1.5 ± 0.6 | loss of acetaldehyde |
| C=CO.NCC/C=N/O | 8.1 ± 0.6 |  |
| CC(O)C1CCN[NH+]1[O-] | 6.2 ± 0.6 |  |
| C=CO.NCC/C=N\O | 7.8 ± 0.6 |  |
| CC(O)/C(CCN)=N\O | -17.6 ± 0.6 |  |
| C=C[C@@H](N=O)[C@@H](C)O.N | 16.9 ± 0.6 | loss of ammonia |

# COCSN(C)OC

| product | reaction energy (kcal/mol) | kind |
|---|---|---|
| CNOC.COC=S | 0.1 ± 0.6 |  |
| C=O.CON(C)SC | 7.8 ± 0.6 | loss of formaldehyde |

# NC1N=N1

| product | reaction energy (kcal/mol) | kind |
|---|---|---|
| N#N.[CH]N | -17.7 ± 0.3 | retro-[2+1] cycloaddition |

# C#CCC#C.CS

| product | reaction energy (kcal/mol) | kind |
|---|---|---|
| C#CCC(=C)SC | -38.4 ± 0.5 | addition |